Calculated reactions (electronic energies, gas phase; relative to the pair in contact; closed-shell steps only; machine-learned potential)

**O=[N+]=O.OCF**
* O=[NH+][O-].[OH+]=CF, activation energy 127 ± 2 kJ/mol  (hydrogen transfer between molecules)
* O=[N+](O)OCF, activation energy 215 ± 2 kJ/mol  (addition)

* * *

**C=[N+]([O-])[O-].O=S(=O)(Cl)COc1ccccc1**
* C[N+](=O)[O-].O=S(=O)(Cl)COc1[c-]cccc1, activation energy 118 ± 5 kJ/mol  (hydrogen transfer between molecules)

* * *

**CC#[O+].OCc1ccc(F)cc1**
* CC1=[O+][C@H]2C=C(CO)[C@@H]1C=C2F, activation energy 96 ± 4 kJ/mol  ([4+2] cycloaddition)

* * *

**O=[N+]([O-])c1ccc(CO)cc1.[Cl-]**
* O=N[O-].OCc1ccc(Cl)cc1, activation energy 167 ± 4 kJ/mol  (substitution at carbon)

* * *

**OCCc1ccccc1.[Br-]**
* OCBr.[CH2-]c1ccccc1, activation energy 282 ± 3 kJ/mol  (substitution at carbon)
* [O-]CCBr.c1ccccc1, activation energy 337 ± 3 kJ/mol
* BrCCc1ccccc1.[OH-], activation energy 362 ± 3 kJ/mol  (substitution at carbon)

* * *

**CO.O=N[O-]**
* [O-]N(O)CO, activation energy 312 ± 1 kJ/mol  (addition)
* CON=O.[OH-], activation energy 380 ± 2 kJ/mol  (substitution at carbon)